Calculated reactions, lowest barriers found (electronic energies, gas phase; relative to separate molecules; ±1.8 kJ/mol)

reaction, barrier, reaction energy (kJ/mol)
C=C(C)SC.P>>CSC(C)CP  211  -87